Computed reactions, easiest found (electronic energies, gas phase; relative to separate molecules; products apart, ions in contact; closed-shell steps only; machine-learned potential)

reactant: C1=C2CC2=CS1.CC(=O)OBr
product: BrC12C=[S+]C=C1C2.CC(=O)[O-]
barrier: 34 ± 2 kcal/mol
reaction energy: 30 ± 2 kcal/mol

reactant: C1=C2CC2=CS1.CC(=O)OBr
product: C[C@@]1(OBr)O[C@@H]2S[C@H]1C1=C2C1
barrier: 40 ± 1 kcal/mol
reaction energy: 19 ± 1 kcal/mol

reactant: C1=C2CC2=CS1.CC(=O)OBr
product: C=C(OBr)OC12CSC=C1C2
barrier: 50 ± 1 kcal/mol
reaction energy: 13 ± 1 kcal/mol

reactant: CC/C(Cl)=C(\N)C(C)=N
product: CCC(Cl)C(=N)C(C)=N
barrier: 64 ± 1 kcal/mol
reaction energy: -1 ± 1 kcal/mol

reactant: CC/C(Cl)=C(\N)C(C)=N
product: C=C(N)/C(N)=C(\Cl)CC
barrier: 88 ± 1 kcal/mol
reaction energy: 6 ± 1 kcal/mol

reactant: CC/C(Cl)=C(\N)C(C)=N
product: C.CC/C(Cl)=C(\N)C#N
barrier: 105 ± 1 kcal/mol
reaction energy: 8 ± 1 kcal/mol

reactant: C=C(CS)[C@@H](C)[C@@H]1CO1
product: C=C(CS)C(C)CC=O
barrier: 64 ± 2 kcal/mol
reaction energy: -20 ± 1 kcal/mol

reactant: C=C(CS)[C@@H](C)[C@@H]1CO1
product: C=C(CS)C(C)C(C)=O
barrier: 65 ± 2 kcal/mol
reaction energy: -27 ± 1 kcal/mol